Computed activation energies (electronic energies, gas phase; closed-shell steps only)

Reactions of CO[SiH2]C1CO1
* C=CO[SiH2]OC, barrier 47 ± 2 kcal/mol
* CO/[SiH]=C/CO, barrier 65 ± 1 kcal/mol
* CO/[SiH]=C\CO, barrier 66 ± 1 kcal/mol

* * *

Reactions of F[C@]12CC[C@H]1CN=NS2
* [N-]=[N+]=C[C@@H]1CC[C@]1(F)S, barrier 33 ± 1 kcal/mol
* C=NNSC1(F)C=CC1, barrier 74 ± 1 kcal/mol
* FC1=CCC1CNN=S, barrier 76 ± 1 kcal/mol

* * *

Reactions of C=C=CC(=O)NCC
* C=C=C/C(O)=N\CC, barrier 48 ± 1 kcal/mol  ([1,3] hydrogen shift)
* C#C/C=C(\O)NCC, barrier 50 ± 1 kcal/mol  ([1,5] hydrogen shift)
* C#CC.CCN=C=O, barrier 60 ± 1 kcal/mol
* C=C=C=C(O)NCC, barrier 60 ± 1 kcal/mol  ([1,3] hydrogen shift)
* C#C/C=C(/[O-])[NH2+]CC, barrier 62 ± 1 kcal/mol  ([1,5] hydrogen shift)
* C=C.C=C=CC(=N)O, barrier 64 ± 1 kcal/mol  (loss of ethylene)
* C=C=C.CCN=C=O, barrier 77 ± 1 kcal/mol
* C=C.C=C=CC(N)=O, barrier 88 ± 1 kcal/mol  (loss of ethylene)

* * *

Reactions of C=CCC(O)N(C)O
* C=CC.CN(O)C=O, barrier 43 ± 1 kcal/mol  (loss of propene)
* C=CCC(O)N=C.O, barrier 61 ± 1 kcal/mol  (loss of water)
* C=C/C=C/O.CNO, barrier 67 ± 1 kcal/mol
* CN(O)C1CCCO1, barrier 75 ± 1 kcal/mol
* C=CCC=O.CNO, barrier 77 ± 1 kcal/mol

* * *

Reactions of CCN1C=C=C=C1C
* CCC1(C)C#CC=N1, barrier 59 ± 1 kcal/mol  ([1,5] shift of a group)
* CCC1C#CC(C)=N1, barrier 59 ± 1 kcal/mol  ([1,5] shift of a group)
* C=C1C#CCN1CC, barrier 87 ± 1 kcal/mol  ([1,5] hydrogen shift)

* * *

Reactions of CO[SiH2]NC(C)=O
* CO[SiH2]OC(C)=N, barrier 13 ± 1 kcal/mol  ([1,3] shift of a group)
* C=C(O)N[SiH2]OC, barrier 67 ± 1 kcal/mol  ([1,3] hydrogen shift)
* C=C=O.CO[SiH2]N, barrier 79 ± 1 kcal/mol  (loss of ketene)
* C.CO[SiH2]N=C=O, barrier 86 ± 1 kcal/mol  (loss of methane)